Calculated relative energies of isomers, kcal/mol (gas phase, no zero-point energy; best shapes found; machine-learned potential)

isomer,energy
CC(=O)[C@@](C)(C#N)C[C@@H](O)F,0.0
C[C@](O)(F)[C@@](C)(C#N)CC=O,2.2 ± 0.8
C[C@](O)(F)[C@@](C)(C#N)/C=C/O,8.5 ± 0.8
C[C@](O)(F)[C@@]1(C)C(=N)[C@H]1C=O,36.3 ± 0.8

isomer,energy
C[C@]1(O)CC(=N)[C@](C)(Br)N1O,0.0
CC(=N)C(C)(Br)N(O)C(C)=O,1.1 ± 0.8
C=C(N)C(C)(Br)N(O)C(C)=O,5.4 ± 0.8
CC(=O)N1O[C@](C)(N)[C@@]1(C)Br,5.8 ± 0.8
C/C(=N\O)OC/C(N)=C(/C)Br,16.5 ± 0.8
C[C@H]1OCC(=N)[C@@](C)(Br)N1O,16.6 ± 0.8
C=C(O)N(O)C(C)(Br)C(=C)N,26.1 ± 0.8

isomer,energy
O=C1COCSC1,0.0
S=C1CCOCO1,2.4 ± 0.5
S/C=C1\COCO1,12.3 ± 0.5
S=C1COCOC1,13.0 ± 0.5
C1OCC2(CS2)O1,13.3 ± 0.5
SCC1=COCO1,15.2 ± 0.5
S=CC1COCO1,16.8 ± 0.5

isomer,energy
C[C@@H]1C(N)=N[Si@H](S)[C@]1(C)N,0.0
CC1=C(N)N[Si@H](S)[C@]1(C)N,8.6 ± 0.7
C[C@@H]1[C-](N)[NH+]=[Si](S)[C@]1(C)N,23.9 ± 0.7
CC1=C([NH-])[NH2+][Si@H](S)[C@]1(C)N,47.5 ± 0.7
CC1=C([NH3+])[N-][Si@H](S)[C@]1(C)N,53.0 ± 0.7

isomer,energy
N[C@H]1NCC[C@@H](O)[SiH2]1,0.0
N=C[SiH2]C(O)CCN,9.7 ± 0.6
CCNC(N)[SiH2]C=O,15.1 ± 0.6

isomer,energy
COC1(O)C=NSC1,0.0
COC1=CN(O)SC1,43.9 ± 0.6
COC1=C/S(=N/O)C1,83.9 ± 0.6

isomer,energy
C[SiH2]OC(O)CBr,0.0
C[SiH2]OCC(O)Br,5.4 ± 0.5
C[SiH2]OC(Br)CO,5.7 ± 0.5

isomer,energy
CCOC(N)(NC)C(C)=S,0.0
CCONC(C)(N)C(C)=S,26.6 ± 0.7
CCON1[C@](C)(N)[C@@]1(C)S,40.0 ± 0.7

isomer,energy
C=C(N=C=N)/N=N/C,0.0
C=C(/N=N/C)N1C=N1,59.2 ± 0.6
C=C1[N-]N(C)C2N=[N+]12,66.4 ± 2.1

isomer,energy
C=C(C#N)N(N)[Si](C)(O)CBr,0.0
C/C(C#N)=N/[Si](C)(CBr)ON,20.6 ± 0.8
C/C(C#N)=[N+](\N)[Si](C)([O-])CBr,20.6 ± 0.8